Computed reactant, transition state and product (gas phase, no zero-point energy; machine-learned potential, ±0.06 eV)

CC(CN)N=[N+]=[N-] → C/C=N/CN.N#N (loss of nitrogen)

Reactant (Å):
C 0.1 1.5 0.8
C 0.3 0.2 0.0
N 0.6 -1.0 0.8
N 1.7 -0.9 1.4
N 2.7 -0.9 2.0
C -1.0 -0.2 -0.7
N -0.9 -1.3 -1.6
H -0.2 2.3 0.2
H 1.0 1.7 1.4
H -0.7 1.3 1.6
H 1.1 0.3 -0.7
H -1.8 -0.3 0.0
H -1.3 0.7 -1.3
H -0.6 -2.1 -1.1
H -0.3 -1.2 -2.3

Transition state (Å), 1.82 eV above it:
C 0.1 1.6 0.6
C 0.3 0.2 0.0
N 0.3 -0.9 0.9
N 2.0 -0.8 1.8
N 2.7 -1.2 2.5
C -1.1 -0.3 -0.7
N -1.0 -1.3 -1.7
H -0.1 2.3 -0.1
H 1.0 1.8 1.2
H -0.7 1.6 1.3
H 1.0 0.2 -0.8
H -1.7 -0.7 0.1
H -1.5 0.6 -1.1
H -0.5 -2.1 -1.3
H -0.4 -1.0 -2.4

Product (Å), at -2.07 eV:
C 0.5 1.7 0.7
C -0.1 0.6 -0.1
N -1.3 0.1 0.1
N 3.3 -0.3 2.6
N 3.8 -0.8 3.5
C -1.8 -0.9 -0.8
N -1.0 -1.5 -1.9
H 0.8 2.5 0.1
H 1.4 1.3 1.2
H -0.2 2.0 1.5
H 0.6 0.2 -0.9
H -2.1 -1.7 -0.1
H -2.7 -0.5 -1.2
H -0.1 -1.9 -1.5
H -0.7 -0.8 -2.6

Changing bonds at start, saddle and product (Å; atoms numbered as listed): C2–C6 1.52, 1.59, 2.36; N3–N4 1.23, 1.87, 5.25; N3–C6 2.40, 2.16, 1.46